Computed reactions, easiest found (gas phase, no zero-point energy; products apart; closed-shell steps only; machine-learned potential, ±0.6 kcal/mol)

product, reaction energy, barrier (kcal/mol)

From CO[C@H](C)ON[C@@H](C)N
C/C=N/OC(C)OC.N	5.0	53.9
COC(C)OC(C)(N)N	-39.3	62.8
CC(=N)N.COC(C)O	-33.2	62.9
C=COC.CC(N)NO	22.4	63.6
CC=O.CONC(C)N	13.2	76.9